Calculated reaction energies (gas phase, no zero-point energy; ±0.6 kcal/mol)

Reactions of C=N[C@]12CC[C@H]1[C@@H]2C

| product | reaction energy (kcal/mol) |
|---|---|
| C=CC1CC/C1=N/C | -8.0 |
| C/N=C1\CC=CC1C | -31.4 |
| C/N=C1/CC=CC1C | -30.4 |